Calculated reaction energies (gas phase, electronic energies; relative to the pair in contact; products in contact; closed-shell steps only)

CC(=O)[O-:2].O=C1C=[CH:1]C(=O)O1 → CC(=O)[O:2][CH:1]1C=C([O-])OC1=O (addition): formed C1-O2; ΔE +2.1 ± 0.4 kcal/mol

* * *

CC(=O)[O-:2].CC(C)[C:1]1=CC(=O)OC1=O → CC(=O)[O:2][C:1]1(C(C)C)C=C([O-])OC1=O (addition): formed C1-O2; ΔE +6.0 ± 0.6 kcal/mol

* * *

CC(=O)[O-:2].CS[C:1]1=CC(=O)OC1=O → CS[C:1]1([O:2]C(C)=O)C=C([O-])OC1=O (addition): formed C1-O2; ΔE +6.5 ± 0.9 kcal/mol

CC(=O)[O-:3].O=C1C=C([S:1][CH3:2])C(=O)O1 → CC(=O)[O:3][CH3:2].O=C1C=C([S-:1])C(=O)O1 (substitution at carbon): broken S1-C2; formed C2-O3; ΔE -9.5 ± 0.9 kcal/mol

* * *

C[C:6]#[O+].O=[C:3]1C=C([CH2:4]C(O)=[O:5])C(=[O:1])[O:2]1 → C[C:6](=O)[O:1]C(/C(=C\[C:3]#[O+])[CH:4]=C(O)[OH:5])=[O:2] (two become one): broken O2-C3, C4-H7; formed O1-C6, O5-H7; ΔE +0.3 ± 0.6 kcal/mol